Retro-[2+2] cycloaddition: 12 computed examples (gas phase, electronic energies; closed-shell steps only)

(barrier; kcal/mol)
- C=C1OCC1(C)/C=C/C → C=C(C)/C=C/C.C=C=O: 59.9 ± 0.4
- C[C@@H]1PO[C@H]1CF → CC=P.O=CCF: 62.5 ± 0.5
- C[C@@H]1C[C@](C)(C=O)O1 → C=C(C)C=O.CC=O: 59.2 ± 0.3
- CN1C(CCl)CP1N → C/N=P/N.C=CCCl: 59.7 ± 0.6
- CC1(C)COC12CC2 → C=O.CC(C)=C1CC1: 70.5 ± 0.4
- C=C(OC)C(=O)[C@@H]1NO[C@@H]1C → C=C(OC)C(=O)C=N.CC=O: 39.5 ± 2.1
- CCC1(C=O)OC(=O)S1 → CCC(=S)C=O.O=C=O: 33.2 ± 0.6
- N=C[C@@H]1CN[C@@H]1O → C=N.N=C/C=C/O: 52.2 ± 2.1
- CN1C(CCl)CP1N → C/N=P\N.C=CCCl: 54.6 ± 0.6
- CC(C)[C@@]1(SF)CO[C@@H]1C → C/C=C(\SF)C(C)C.C=O: 65.9 ± 0.7
- COC1(O)OCC1(C)C → C=C(C)C.COC(=O)O: 55.3 ± 0.4
- CCC1(C=O)OC(=O)S1 → CCC(=O)C=O.O=C=S: 32.8 ± 0.6